Computed reactions and their energies (gas phase, no zero-point energy; products apart; closed-shell steps only; machine-learned potential, ±3 kJ/mol)

Start: CC/C(O)=C(\N)C(C)(C)C=N
→ CC.CC(C)(C=N)C(N)=C=O: energy change 76 kJ/mol  (loss of ethane)

Start: NCC1(O)C=COC1
→ NCc1ccoc1.O: energy change -4 kJ/mol  (loss of water)
→ N/C=C1/C=COC1.O: energy change 37 kJ/mol  (loss of water)
→ C=N.OC1=CCOC1: energy change 121 kJ/mol
→ CO/C=C\C(=O)CN: energy change 36 kJ/mol
→ C=COCC(=O)CN: energy change 35 kJ/mol
→ C=CO/C=C(\O)CN: energy change 73 kJ/mol

Start: C[C@@](N)(F)[C@@]1(S)CC=N1
→ C[C@@]1(N)S[C@@]12CC=N2.F: energy change 67 kJ/mol  (loss of hydrogen fluoride)
→ C=C/N=C(/S)C(C)(N)F: energy change -18 kJ/mol  (ring opening)
→ C[C@@](N)(F)[C@@]1([S-])CC=[NH+]1: energy change 86 kJ/mol  ([1,3] hydrogen shift)
→ C=C/N=C(\S)C(C)(N)F: energy change -30 kJ/mol  (ring opening)
→ C=C(N)C1(S)CC=N1.F: energy change 79 kJ/mol  (loss of hydrogen fluoride)
→ C#N.C=C(S)C(C)(N)F: energy change 6 kJ/mol  (retro-[2+2] cycloaddition)
→ CC(=N)C1([S-])CC=[NH+]1.F: energy change 145 kJ/mol  (loss of hydrogen fluoride)
→ CC(=N)F.SC1=NCC1: energy change 63 kJ/mol
→ C/C=N\C(=S)C(C)(N)F: energy change -51 kJ/mol